Reactions found by calculation (gas phase, no zero-point energy; products apart; closed-shell steps only)

reactant: CO[C@@H](C)C1=C[NH:1][C@H:2]1C
product: COC(C)/C(C=[NH:1])=[CH:2]/C
bonds: broken N1-C2
reaction energy: -19 ± 1 kcal/mol
barrier: 33 ± 1 kcal/mol

reactant: C[C@@H]1N[CH:4]=C1[C@H:3](C)[O:2][CH3:1]
product: CC1N[CH2:4]/C1=[CH:3]/C.[CH2:1]=[O:2]
bonds: broken C1-H5, O2-C3; formed C4-H5
reaction energy: +11 ± 1 kcal/mol
barrier: 47 ± 1 kcal/mol

reactant: CO[C@@H](C)[C:1]1=CN[C@H:2]1C
product: CO[C@@H](C)[C@H:1]1C=[NH+][C-:2]1C
bonds: broken C2-H3; formed C1-H3
reaction energy: +34 ± 1 kcal/mol
barrier: 57 ± 1 kcal/mol

reactant: CO[C@@H](C)[C:1]1=C[NH:2][C@H:3]1[CH3:4]
product: CO[C@@H](C)[C@H:1](C=[NH:2])[CH:3]=[CH2:4]
bonds: broken N2-C3, C4-H5; formed C1-H5
reaction energy: -11 ± 1 kcal/mol
barrier: 76 ± 1 kcal/mol

* * *

reactant: CS[C:2](=[CH2:1])[S:3]C#[C:4]CN
product: CS[C:2]#[CH:1].NC[CH:4]=C=[S:3]
bonds: broken C1-H5, C2-S3; formed C4-H5
reaction energy: +26 ± 1 kcal/mol
barrier: 56 ± 1 kcal/mol

reactant: C=[C:1](SC)[S:2]C#C[CH2:3]N
product: C=[CH:1]SC.N[CH:3]=C=C=[S:2]
bonds: broken C1-S2, C3-H4; formed C1-H4
reaction energy: +6 ± 1 kcal/mol
barrier: 65 ± 1 kcal/mol

reactant: CS[C:2](SC#CC[NH2:3])=[CH2:1]
product: CS[CH:2]1SC#CC[NH:3][CH2:1]1
bonds: broken N3-H4; formed C1-N3, C2-H4
reaction energy: +10 ± 1 kcal/mol
barrier: 66 ± 1 kcal/mol

reactant: C=C(SC)SC#[C:1][CH2:2][NH2:3]
product: C=C(SC)SC#[CH:1].[CH2:2]=[NH:3]
bonds: broken C1-C2, N3-H4; formed C1-H4
reaction energy: +26 ± 1 kcal/mol
barrier: 76 ± 1 kcal/mol

* * *

reactant: CC/[C:4](=N/[O:3][CH2:2][CH3:1])OC
product: CC[CH:4](N=[O:3])OC.[CH2:1]=[CH2:2]
bonds: broken C1-H5, C2-O3; formed C4-H5
reaction energy: +38 ± 1 kcal/mol
barrier: 67 ± 1 kcal/mol

reactant: CCO/N=[C:1](/CC)[O:2][CH3:3]
product: CCO/N=[CH:1]/CC.[O:2]=[CH2:3]
bonds: broken C1-O2, C3-H4; formed C1-H4
reaction energy: +16 ± 1 kcal/mol
barrier: 92 ± 1 kcal/mol

* * *

reactant: C(=C=[S:1])=C1OCN[CH2:2]1
product: C(#C[SH:1])C1=[CH:2]NCO1
bonds: broken C2-H3; formed S1-H3
reaction energy: +13 ± 1 kcal/mol
barrier: 60 ± 1 kcal/mol

reactant: S=C=C=[C:1]1CN[CH2:2][O:3]1
product: S=C=C=[CH:1]CN[CH:2]=[O:3]
bonds: broken C1-O3, C2-H4; formed C1-H4
reaction energy: -6 ± 1 kcal/mol
barrier: 80 ± 1 kcal/mol

reactant: S=C=[C:1]=[C:2]1C[NH:3]CO1
product: S=C=[CH:1][C:2]12C[N:3]1CO2
bonds: broken N3-H4; formed C1-H4, C2-N3
reaction energy: +32 ± 1 kcal/mol
barrier: 92 ± 1 kcal/mol

* * *

reactant: CO[C@@:1](C)([OH:2])[C:3]1=[N:4][C@@]1(Br)ON
product: CO[C:1](C)=[O:2].NOC1(Br)[C:3][NH:4]1
bonds: broken C1-C3, O2-H5; formed N4-H5
reaction energy: +32 ± 1 kcal/mol
barrier: 45 ± 1 kcal/mol

reactant: C[O:1][C@:2](C)(C1=N[C@@]1(Br)ON)[OH:3]
product: C[C:2](C1=NC1(Br)ON)=[O:3].C[OH:1]
bonds: broken O1-C2, O3-H4; formed O1-H4
reaction energy: +15 ± 1 kcal/mol
barrier: 47 ± 1 kcal/mol

reactant: CO[C@@](C)(O)[C:1]1=N[C@@:2]1(Br)ON
product: COC(C)(O)[C:1]/N=[C:2](/Br)ON
bonds: broken C1-C2
reaction energy: +21 ± 1 kcal/mol
barrier: 48 ± 1 kcal/mol

reactant: CO[C@@](C)(O)[C:1]1=[N:2][C@@]1(Br)O[NH2:3]
product: CO[C@@](C)(O)[C@:1]12[C@](Br)(O[NH:3]1)[NH:2]2
bonds: broken N3-H4; formed C1-N3, N2-H4
reaction energy: +7 ± 1 kcal/mol
barrier: 63 ± 1 kcal/mol

reactant: CO[C@@](C)(O)C1=[N:1][C@@:2]1(Br)[O:3][NH2:4]
product: COC(C)(O)C1=[C:2](Br)[NH:1]1.[O:3]=[NH:4]
bonds: broken C2-O3, N4-H5; formed N1-H5
reaction energy: +65 ± 1 kcal/mol
barrier: 71 ± 1 kcal/mol

* * *

reactant: C=C(C)CC(=[S:1])[O:2][NH2:3]
product: C=C(C)CC([S:1][NH2:3])=[O:2]
bonds: broken O2-N3; formed S1-N3
reaction energy: -38 ± 1 kcal/mol
barrier: 39 ± 2 kcal/mol

reactant: C[C:2](CC(=S)O[NH2:3])=[CH2:1]
product: C[C:2]1([CH3:1])CC(=S)O[NH:3]1
bonds: broken N3-H4; formed C1-H4, C2-N3
reaction energy: -16 ± 1 kcal/mol
barrier: 59 ± 1 kcal/mol

reactant: C=C(C)[CH2:1]C(ON)=[S:2]
product: C=C(C)/[CH:1]=C(/ON)[SH:2]
bonds: broken C1-H3; formed S2-H3
reaction energy: +14 ± 1 kcal/mol
barrier: 64 ± 1 kcal/mol

reactant: NO[C:3](CC(=[CH2:1])[CH3:2])=[S:4]
product: NO[C:3]1([SH:4])CC(=[CH2:2])[CH2:1]1
bonds: broken C2-H5; formed C1-C3, S4-H5
reaction energy: +19 ± 1 kcal/mol
barrier: 67 ± 1 kcal/mol

reactant: NO[C:3](CC(=[CH2:1])[CH3:2])=[S:4]
product: NO[CH:3]1CC(=[CH2:2])[CH2:1][S:4]1
bonds: broken C2-H5; formed C1-S4, C3-H5
reaction energy: -1 ± 1 kcal/mol
barrier: 69 ± 2 kcal/mol

* * *

reactant: CO[C:1]1(C)[S:2][C:3]1=O
product: CO[C:1](C)=[S:2].[O+]#[C-:3]
bonds: broken C1-C3, S2-C3
reaction energy: -12 ± 1 kcal/mol
barrier: 24 ± 1 kcal/mol

reactant: CO[C:1]1([CH3:2])C(=O)[S:3]1
product: CO[C:1](C(=O)[SH:3])=[CH2:2]
bonds: broken C1-S3, C2-H4; formed S3-H4
reaction energy: -7 ± 1 kcal/mol
barrier: 33 ± 1 kcal/mol

reactant: C[O:1][C:2]1(C)[S:3][C:4]1=O
product: C[O:1][C:4](=O)[C:2](C)=[S:3]
bonds: broken O1-C2, S3-C4; formed O1-C4
reaction energy: -17 ± 1 kcal/mol
barrier: 35 ± 1 kcal/mol

reactant: CO[C:1]1([CH3:2])C(=[O:4])[S:3]1
product: CO[C:1](C(=[S:3])[OH:4])=[CH2:2]
bonds: broken C1-S3, C2-H5; formed O4-H5
reaction energy: -3 ± 1 kcal/mol
barrier: 39 ± 1 kcal/mol

reactant: C[C:3]1([O:2][CH3:1])C(=[O:5])[S:4]1
product: C[C:3](C(=[S:4])[O:5][CH3:1])=[O:2]
bonds: broken C1-O2, C3-S4; formed C1-O5
reaction energy: -12 ± 1 kcal/mol
barrier: 47 ± 1 kcal/mol

* * *

reactant: C[C:1]1(O)N=C[S:2]1
product: C/[C:1](O)=N\C=[S:2]
bonds: broken C1-S2
reaction energy: -11 ± 1 kcal/mol
barrier: 6 ± 1 kcal/mol

reactant: C[C:1]1(O)[N:2]=[CH:3][S:4]1
product: C[C:1](O)=[S:4].[N:2]#[CH:3]
bonds: broken C1-N2, C3-S4
reaction energy: -2 ± 1 kcal/mol
barrier: 44 ± 1 kcal/mol